Calculated relative energies of isomers, kcal/mol (electronic energies, gas phase; best shapes found; ±0.4 kcal/mol)

isomer,energy
C[C@@H]1[C@@H](F)CO[C@H]1Cl,0.0
C[C@H]1OCC[C@@]1(F)Cl,0.6
C[C@H]1OC[C@H](F)[C@@H]1Cl,2.6
C=C[C@@H](Cl)[C@@H](F)CO,14.2

---

isomer,energy
C=NC(=C)F,0.0
FC1=NCC1,0.2
F[C@H]1[C@@H]2CN12,27.3
FC1=[NH+][CH-]C1,47.4
FN=C1CC1,54.4